Easiest reactions found, calculated (gas phase, no zero-point energy; reactants and products apart; closed-shell steps only; from a machine-learned potential)

reactant: CN/C(=N/OC)C(=O)NO
product: C/N=C(/NOC)C(=O)NO
barrier: 52 ± 1 kcal/mol
reaction energy: 15 ± 1 kcal/mol

reactant: CN/C(=N/OC)C(=O)NO
product: C=O.CNC(=N)C(=O)NO
barrier: 57 ± 2 kcal/mol
reaction energy: -21 ± 1 kcal/mol

---

reactant: CP1C[C@H](F)[C@@H]2CB21
product: CP1BC=CC(F)C1
barrier: 34 ± 1 kcal/mol
reaction energy: -28 ± 1 kcal/mol

reactant: CP1C[C@H](F)[C@@H]2CB21
product: CP1CC=CCB1F
barrier: 42 ± 1 kcal/mol
reaction energy: -72 ± 1 kcal/mol

reactant: CP1C[C@H](F)[C@@H]2CB21
product: C=C1BP(C)CC1F
barrier: 58 ± 1 kcal/mol
reaction energy: -23 ± 1 kcal/mol

reactant: CP1C[C@H](F)[C@@H]2CB21
product: CP1C=CC2CB21.F
barrier: 59 ± 1 kcal/mol
reaction energy: 13 ± 1 kcal/mol

reactant: CP1C[C@H](F)[C@@H]2CB21
product: CP1B2C[C@H]2C[C@H]1F
barrier: 80 ± 1 kcal/mol
reaction energy: 4 ± 1 kcal/mol

---

reactant: C=Cc1c[nH]n(O)oo1.S=C=C=CS
product: ON1N[C@H]2C(=CCC(=C=S)[C@@H]2S)OO1
barrier: 20 ± 1 kcal/mol
reaction energy: -50 ± 1 kcal/mol

reactant: C=Cc1c[nH]n(O)oo1.S=C=C=CS
product: C/C=C1/OON(O)NC1SC=C=C=S
barrier: 20 ± 1 kcal/mol
reaction energy: -18 ± 1 kcal/mol

reactant: C=Cc1c[nH]n(O)oo1.S=C=C=CS
product: C/C=C1/OON(O)NC1SC#CC=S
barrier: 25 ± 1 kcal/mol
reaction energy: -17 ± 1 kcal/mol

reactant: C=Cc1c[nH]n(O)oo1.S=C=C=CS
product: ON1NC2C(=CCC(=S)/C2=C\S)OO1
barrier: 26 ± 1 kcal/mol
reaction energy: -54 ± 1 kcal/mol

---

reactant: C/C(F)=C1\[SiH2]N1C
product: C/N=C1/[SiH2]C1(C)F
barrier: 44 ± 2 kcal/mol
reaction energy: 19 ± 1 kcal/mol

reactant: C/C(F)=C1\[SiH2]N1C
product: C=C=C1[SiH2]N1C.F
barrier: 66 ± 1 kcal/mol
reaction energy: 27 ± 1 kcal/mol

---

reactant: CCC(=S)N=S.CCNC(C)O
product: CC/C(S)=N/SCCNC(C)O
barrier: 21 ± 2 kcal/mol
reaction energy: -41 ± 2 kcal/mol

---

reactant: N=C=C(O)CCSC#CF
product: [NH-]C1=C(O)CC[S+]=C=C1F
barrier: 19 ± 1 kcal/mol
reaction energy: -20 ± 2 kcal/mol

reactant: N=C=C(O)CCSC#CF
product: N=C1C(F)=C2SCCC12O
barrier: 28 ± 1 kcal/mol
reaction energy: -57 ± 1 kcal/mol

reactant: N=C=C(O)CCSC#CF
product: C=CC(O)=C=N.FC=C=S
barrier: 40 ± 1 kcal/mol
reaction energy: 1 ± 1 kcal/mol

reactant: N=C=C(O)CCSC#CF
product: N=CC(=O)CCSC#CF
barrier: 47 ± 1 kcal/mol
reaction energy: -24 ± 1 kcal/mol

---

reactant: CCN1SC(N)=C1C
product: CC/N=C(\C)C(N)=S
barrier: 21 ± 2 kcal/mol
reaction energy: -33 ± 1 kcal/mol

---

reactant: CC(=S)C(C)=C1CC1
product: CC1=C(C)C2(CC2)S1
barrier: 31 ± 1 kcal/mol
reaction energy: -4 ± 1 kcal/mol

reactant: CC(=S)C(C)=C1CC1
product: C/C(S)=C(\C)C1=CC1
barrier: 39 ± 1 kcal/mol
reaction energy: 19 ± 1 kcal/mol